Addition: 15 computed examples (gas phase, electronic energies; relative to separate molecules; closed-shell steps only)

(reaction energy, barrier; kcal/mol)
C=P.N=CCc1ccncc1 → CP/N=C\Cc1ccncc1: -30.6 ± 0.8, 27.6 ± 0.8
C=CC=C.N=CCCl → C=CC(C)N/C=C/Cl: -13.7 ± 0.6, 38.7 ± 0.6
C=P.N=CCO → CPN/C=C/O: -27.7 ± 0.4, 21.0 ± 0.4
CN.N=CCO → CNC(N)CO: -16.9 ± 0.4, 41.6 ± 0.4
C=CC(=C)C.N=CCBr → C=CC(C)(C)N/C=C/Br: -11.5 ± 0.6, 39.7 ± 0.6
CC(=N)C(F)F.P → CC(N)(P)C(F)F: -18.1 ± 0.5, 41.4 ± 0.5
N=CCN.c1cc[nH]c1 → NC[C@@H](N)[C@@H]1C=CN=C1: -1.4 ± 0.6, 23.5 ± 0.6
Br.N=CCCc1ccccc1 → N=CCCC1=CCC(Br)C=C1: 11.7 ± 0.8, 44.8 ± 0.9
CCC=N.Nc1ccccc1 → N=CCCC1C=CCC=C1N: 12.8 ± 0.8, 80.8 ± 0.8
C=CC(=C)C.N=CCF → C=C=C(C)CC(N)CF: -7.3 ± 0.6, 42.2 ± 0.7
CC(=N)C=O.c1ccncc1 → C=C(C=O)NC1C=NC=CC1: 18.3 ± 0.8, 58.4 ± 0.8
C#N.CC(=N)Cl → C=C(Cl)NC=N: -3.5 ± 0.4, 45.1 ± 0.4
C=CO.CC(=N)OC(C)=O → CC(=N)OC(C)OCC=O: -1.0 ± 0.7, 63.1 ± 0.7
C#N.CC(=O)CCC=N → C=C(CCC=N)OC=N: 7.0 ± 0.6, 43.7 ± 0.6
CC(C)CC=N.CS → CSC(N)CC(C)C: -19.3 ± 0.6, 29.3 ± 0.6